Computed reactions and their energies (electronic energies, gas phase; reactants and products apart; closed-shell steps only; ±0.03 eV)

From COCCC(=N)COC
- C=C(N)CCOC.C=O: ΔE = 0.56 eV
- COCCC1COCN1: ΔE = -0.29 eV
- COCCC#N.[CH2-][OH+]C: ΔE = 4.01 eV
- CO/C=C(/N)CCOC: ΔE = 0.22 eV
- COC.COCCC#N: ΔE = 0.36 eV
- CCOC.COCC#N: ΔE = 0.42 eV
- COCCCC(=N)OC: ΔE = -0.61 eV

From CC1C(=O)N1S.OC1CNO1
- C[C@@H]1N(S)[C@]1(O)ONCC=O: ΔE = -1.29 eV

From CO/C(=N/N)C(F)S
- CO/C(=C\S)N=N.F: ΔE = 0.95 eV
- CO/C(=C/S)N=N.F: ΔE = 0.92 eV
- CO/C(C=S)=N/N.F: ΔE = 0.57 eV
- CO/C(=C\F)N=N.S: ΔE = 1.50 eV
- CO[C@@]1(NN)S[C@@H]1F: ΔE = 0.54 eV
- CO[C@@H](N=N)[C@@H](F)S: ΔE = 0.59 eV

From C[C@@H]1C[C@@]1(C)/C=C/N=C\N
- C[C@@H]1C[C@@]1(C)C/C=N\C=N: ΔE = 0.17 eV
- C=C(C)/C(C)=C\C/N=C\N: ΔE = -0.23 eV
- C[C@@]12C[C@@]1(C)C2/C=N/CN: ΔE = 1.09 eV